Retro-[4+2] cycloaddition, calculated (gas phase, no zero-point energy; products apart; ±3 kJ/mol)

(barrier, reaction energy; kJ/mol)
CCC1=C=NN=C(CS)C1O>>CC/C(C#N)=C\O.N#CCS  11  -224
CCC1=C=NN=C(CS)C1O>>CC/C(C#N)=C/O.N#CCS  33  -234
CC1CN=C=C(S)O1>>C=NC#CS.CC=O  159  20
C1CC2=NC(CCO2)N1>>C=C.O=C1CCNC=N1  164  -96
C[C@@H]1C(P)=C(O)OC[C@@H]1[SiH3]>>C/C=C(\P)C(=O)O.C=C[SiH3]  191  59
C=CC1=CCCC(C)S1>>C=CC.C=CC(=S)C=C  230  187